Easiest reactions found, calculated (electronic energies, gas phase; products apart; from a machine-learned potential, ±0.5 kcal/mol)

CC(=O)CC(O)CC(C)=O
  C=C(C)O.CC(=O)CC=O   ΔE 30 kcal/mol   barrier 41 kcal/mol
  C.CC(=O)CC(O)C=C=O   ΔE 28 kcal/mol   barrier 92 kcal/mol  (loss of methane)
  CC(=O)CC=O.CC(C)=O   ΔE 19 kcal/mol   barrier 93 kcal/mol  (loss of acetone)

* * *

CSC(O)CC(C)=O
  C=C(C)O.CSC=O   ΔE 19 kcal/mol   barrier 40 kcal/mol
  CC(=O)CC=O.CS   ΔE 18 kcal/mol   barrier 51 kcal/mol  (loss of methanethiol)
  CS[C@@H]1C[C@](C)(O)O1   ΔE 12 kcal/mol   barrier 54 kcal/mol
  CSC(O)/C=C(\C)O   ΔE 13 kcal/mol   barrier 68 kcal/mol  ([1,3] hydrogen shift)
  CC(C)=O.CSC=O   ΔE 8 kcal/mol   barrier 70 kcal/mol  (loss of acetone)
  C=C(O)CC(O)SC   ΔE 12 kcal/mol   barrier 71 kcal/mol  ([1,3] hydrogen shift)
  C[C@@]1(O)CS[C@@H](O)C1   ΔE -5 kcal/mol   barrier 82 kcal/mol
  C.CSC1CC(=O)O1   ΔE 12 kcal/mol   barrier 85 kcal/mol  (loss of methane)

* * *

C#CCC(O)CC(=O)COC
  C#CCC=O.C=C(O)COC   ΔE 28 kcal/mol   barrier 41 kcal/mol
  C=C=C.COCC(=O)CC=O   ΔE 20 kcal/mol   barrier 50 kcal/mol
  COC[C@@]1(O)C=C=C[C@H](O)C1   ΔE 22 kcal/mol   barrier 59 kcal/mol
  C#CCC(O)CC(=C)O.C=O   ΔE 19 kcal/mol   barrier 64 kcal/mol  (loss of formaldehyde)
  C=C1CC(CC(=O)COC)O1   ΔE -6 kcal/mol   barrier 81 kcal/mol
  C#CCC=O.COCC(C)=O   ΔE 18 kcal/mol   barrier 91 kcal/mol

* * *

COCC(=O)CC(O)C(=O)O
  COC[C@@]1(O)C[C@H](O)C(=O)O1   ΔE -2 kcal/mol   barrier 40 kcal/mol
  COC[C@@]1(O)C[C@@H](O)C(=O)O1   ΔE -4 kcal/mol   barrier 43 kcal/mol
  COCC1=CC(O)C(O)(O)O1   ΔE 17 kcal/mol   barrier 48 kcal/mol
  CO/C=C1\CC(O)C(O)(O)O1   ΔE 17 kcal/mol   barrier 53 kcal/mol
  COCC(=O)CC1OC1(O)O   ΔE 32 kcal/mol   barrier 56 kcal/mol
  COCC(=O)CC=O.O.[C-]#[O+]   ΔE 30 kcal/mol   barrier 61 kcal/mol
  CO/C=C(/O)CC(O)C(=O)O   ΔE 11 kcal/mol   barrier 71 kcal/mol  ([1,3] hydrogen shift)
  COC/C(O)=C\C(O)C(=O)O   ΔE 10 kcal/mol   barrier 71 kcal/mol  ([1,3] hydrogen shift)
  COCC(=O)CC(O)=C(O)O   ΔE 22 kcal/mol   barrier 78 kcal/mol  ([1,3] hydrogen shift)
  COCC(C)=O.O=CC(=O)O   ΔE 21 kcal/mol   barrier 99 kcal/mol

* * *

CC#CCC(=O)CC(O)C=O
  CC#CCC1=C[C@@H](O)[C@@H](O)O1   ΔE 7 kcal/mol   barrier 48 kcal/mol
  CC#CCC1(O)CC(O)=CO1   ΔE 7 kcal/mol   barrier 50 kcal/mol
  CC#C/C=C(\O)CC(O)C=O   ΔE 3 kcal/mol   barrier 73 kcal/mol  ([1,3] hydrogen shift)
  CC#CCC(C)=O.O=C=CO   ΔE 39 kcal/mol   barrier 79 kcal/mol

* * *

CC(=O)OCC(=O)CC(O)F
  C=C(O)COC(C)=O.O=CF   ΔE 17 kcal/mol   barrier 38 kcal/mol
  C[C@@]1(O)OC=C(C[C@@H](O)F)O1   ΔE 15 kcal/mol   barrier 46 kcal/mol
  CC(=O)OCC(=O)CC=O.F   ΔE 13 kcal/mol   barrier 47 kcal/mol  (loss of hydrogen fluoride)
  CC(=O)OC[C@@]1(O)C[C@@H](F)O1   ΔE 11 kcal/mol   barrier 58 kcal/mol
  CC(=O)OCC(=O)/C=C/F.O   ΔE 21 kcal/mol   barrier 67 kcal/mol  (loss of water)
  CC(=O)OC/C(O)=C\C(O)F   ΔE 10 kcal/mol   barrier 70 kcal/mol  ([1,3] hydrogen shift)
  CC(=O)O/C=C(/O)CC(O)F   ΔE 11 kcal/mol   barrier 70 kcal/mol  ([1,3] hydrogen shift)
  C=C(O)OCC(=O)CC(O)F   ΔE 28 kcal/mol   barrier 77 kcal/mol  ([1,3] hydrogen shift)
  CC(=O)COC(C)=O.O=CF   ΔE 7 kcal/mol   barrier 89 kcal/mol